Isomers, calculated energies in kcal/mol (gas phase, no zero-point energy; best shapes found; from a machine-learned potential)

| isomer | energy |
|---|---|
| C=C1N[C@@H](N)C(=O)[C@@H]1N | 0.0 |
| C=C1NC(N)=C(O)C1N | 5.1 ± 0.6 |
| C[C@@]12NC(N)=C(O)[C@@H]1N2 | 17.1 ± 0.6 |
| NC1=C(O)[C@@H](N)[C@H]2CN12 | 20.9 ± 0.6 |
| C=C1[NH2+]C([NH-])=C(O)C1N | 49.8 ± 0.6 |
| C=C1[N-]C([NH3+])=C(O)C1N | 54.4 ± 0.6 |

| isomer | energy |
|---|---|
| CC1(C)CC[SiH2]1 | 0.0 |
| C=CC(C)(C)[SiH3] | 5.8 ± 0.4 |
| CC1(C)CC1[SiH3] | 7.8 ± 0.4 |
| CC1[SiH2]C1(C)C | 14.6 ± 0.4 |

| isomer | energy |
|---|---|
| C/C=C(/CS)OB(C)O | 0.0 |
| CB(O)C1(O)CCSC1 | 13.2 ± 0.7 |
| OB1CCCC1(O)CS | 24.0 ± 0.6 |
| C=CC(O)(CS)B(C)O | 31.3 ± 0.6 |

| isomer | energy |
|---|---|
| CCC1=NC[C@@H](N)[C@@H]1CC | 0.0 |
| C/C=C1\NC[C@@H](N)[C@@H]1CC | 6.1 ± 0.7 |
| C=N[C@@H](CC)[C@H](C=N)CC | 22.6 ± 0.7 |

| isomer | energy |
|---|---|
| CC1PN(N)CCC1=S | 0.0 |
| CC1=C(S)CCN(N)P1 | 1.3 ± 0.6 |
| C[C@@H]1P=[N+](N)CC[C@@H]1[S-] | 33.6 ± 2.1 |
| CC1[P-]N([NH3+])CCC1=S | 48.0 ± 0.7 |

| isomer | energy |
|---|---|
| SC1=CCC=C1 | 0.0 |
| C=CC1SC1=C | 25.2 ± 0.4 |
| C#C[C@@H]1S[C@@H]1C | 31.2 ± 0.4 |
| C#C[C@@H]1S[C@H]1C | 31.3 ± 0.4 |
| C#CC(S)C=C | 38.3 ± 0.4 |
| C1=CC2[SH+][C-]2C1 | 63.9 ± 0.4 |